Calculated reactions, lowest barriers found (electronic energies, gas phase; products apart; closed-shell steps only; from a machine-learned potential)

**C/C(O)=N\N=S**

| product | barrier (kcal/mol) | reaction energy (kcal/mol) | kind |
|---|---|---|---|
| CC(=O)NN=S | 28.9 ± 2.0 | -16.0 ± 2.0 | [1,3] hydrogen shift |

**C=C(CC)C(O)/C(C)=N/C**

| product | barrier (kcal/mol) | reaction energy (kcal/mol) | kind |
|---|---|---|---|
| C=C(CC)/C(O)=C(/C)NC | 66.8 ± 0.7 | 5.0 ± 0.7 | [1,3] hydrogen shift |
| C=C=CC.CN/C(C)=C\O | 67.6 ± 0.7 | 41.7 ± 0.7 |  |
| C=N[C@]1(C)[C@H](O)[C@]1(C)CC | 68.1 ± 0.7 | 11.2 ± 0.7 |  |

**C[C@H]1C[C@@H](CF)N1**

| product | barrier (kcal/mol) | reaction energy (kcal/mol) | kind |
|---|---|---|---|
| C=CCF.CC=N | 59.0 ± 2.1 | 14.3 ± 0.5 | retro-[2+2] cycloaddition |
| C=CC.N=CCF | 64.4 ± 2.1 | 15.4 ± 0.5 | retro-[2+2] cycloaddition |
| C=C1CC(C)N1.F | 66.3 ± 0.5 | 8.3 ± 0.5 | loss of hydrogen fluoride |
| CC(N)C/C=C\F | 71.0 ± 0.5 | -6.6 ± 0.5 |  |
| C=CCC(N)CF | 71.8 ± 0.5 | -4.9 ± 0.5 |  |
| CC1CC=N1.CF | 86.8 ± 2.1 | 23.2 ± 0.5 | loss of fluoromethane |

**ClC1=C2CCOC1CCO2**

| product | barrier (kcal/mol) | reaction energy (kcal/mol) | kind |
|---|---|---|---|
| C=C1OCCC=C1Cl.C=O | 16.6 ± 0.7 | -13.7 ± 0.7 | retro-[4+2] cycloaddition |
| C=C.O=C1CCOC=C1Cl | 31.4 ± 0.7 | -20.6 ± 0.7 | retro-[4+2] cycloaddition |
| C=C[C@H]1OCCC(=O)[C@@H]1Cl | 72.0 ± 0.7 | -39.4 ± 0.7 |  |

**CN1NCOSN1C**

| product | barrier (kcal/mol) | reaction energy (kcal/mol) | kind |
|---|---|---|---|
| C/N=[SH]\OC/N=N/C | 40.4 ± 0.6 | 15.0 ± 0.6 |  |
| C=NN(C)N(C)SO | 41.6 ± 0.6 | -1.0 ± 0.6 |  |
| C/N=[N+](/C)NCO[S-] | 42.9 ± 2.1 | 29.8 ± 0.6 | ring opening |
| CN1NCO[N+]1(C)[S-] | 50.5 ± 2.1 | 29.2 ± 0.6 | [1,2] shift of a group |

**N=C1CONC(O)C1**

| product | barrier (kcal/mol) | reaction energy (kcal/mol) | kind |
|---|---|---|---|
| C=C(N)CONC=O | 47.5 ± 0.6 | 1.3 ± 0.6 |  |
| N=C(CC=O)CON | 48.2 ± 0.6 | 10.6 ± 0.6 |  |
| C=C(N)CC(O)N=O | 51.7 ± 0.6 | 11.9 ± 0.6 |  |
| N=C1CC=NOC1.O | 55.8 ± 0.6 | 8.2 ± 0.6 | loss of water |
| N=C(C=O)CC(N)O | 65.4 ± 0.6 | -34.9 ± 0.6 |  |